Computed reactions and their energies (gas phase, electronic energies; reactants and products apart; closed-shell steps only; ±0.6 kcal/mol)

reaction, reaction energy (kcal/mol)
COP(=O)(OC)c1ncccc1C(C)C>>COP1(O)(c2ncccc2C(C)C)CO1  47.3
C=CCC1=CCC1.C=P>>C=CCC1=CCC1PC  -30.9
C=CCC1=CCC1.C=P>>C=C/C=C1/CCC1PC  -36.7
C=CCC1=CCC1.C=P>>C=CCC1=CCC1CP  -25.9
C=CCC1=CCC1.C=P>>C=PCCCC1=CCC1  -28.3
C=CCC1=CCC1.C=P>>C=CC[C@@H]1CC[C@H]1P=C  -30.1
C=CCC1=CCC1.C=P>>C=CCC1(P=C)CCC1  -28.4
C=CCC1=CCC1.C=P>>C=PC(C)CC1=CCC1  -28.1
CC1=C(BS)C1.FC(S)C(=S)Cl>>C[C@@]1(S[C@H](Cl)[C@H](F)S)C=C1BS  -18.5
CC1=C(BS)C1.FC(S)C(=S)Cl>>CC1=C(B(S)Cl)C1.FC(S)C=S  -29.8
C=CN(C)C.SC1=CCC1>>C[C@@H]([C@H]1CCC1=S)N(C)C  -26.8
C=CN(C)C.SC1=CCC1>>CN(C)CCC1CCC1=S  -27.7
C=CN(C)C.SC1=CCC1>>CN(C)CCSC1=CCC1  -19.4
C#[N+][O-].ClC1=CCC1>>Cl[C@@]12C=NO[C@@H]1CC2  -50.4
C#[N+][O-].ClC1=CCC1>>C=[N+]([O-])C1CC=C1Cl  -20.0
C#[N+][O-].ClC1=CCC1>>ClC1=CCC1.[C-]#[N+]O  14.7
CSC1(N=C=S)CP1>>CSC1=NC(=S)PC1  -13.6
CSC1(N=C=S)CP1>>C=C(PSC#N)SC  -7.5
CSC1(N=C=S)CP1>>CSC1=PC1.N#CS  30.0
CSC1(N=C=S)CP1>>CSC1(SC#N)CP1  3.6
CSC1(N=C=S)CP1>>CSC(=P)CSC#N  1.9
CSC1(N=C=S)CP1>>CSC12CP1C(S)=N2  17.7
C=C(C)c1ncccc1C1CO1>>CC1=c2ncccc2=CCOC1  0.7
C=C(C)c1ncccc1C1CO1>>C=C(C)c1ncccc1CC=O  -20.4
C=C(C)c1ncccc1C1CO1>>C=O.CC1=c2ncccc2=CC1  8.0
C=C(C)c1ncccc1C1CO1>>C[C@@]12CCO[C@@H]1C1=CC=CN=C12  -11.8
C#CCC1=CCC1.Oc1ccccc1>>C#CCC1(C2C=CC=CC2=O)CCC1  -8.4
COP(=O)(OC)c1ncccc1C>>COP(=O)(OC)[C@@]12C[C@@H]1C=CC=N2  33.0
N#CCC1=CCC1.O=[O+][O-]>>N#CC[C@@]12CC[C@@H]1OOO2  -65.6
C=C(CNCC)B(C)C>>C=C(C)B(C)C.CC=N  10.8
C=C(CNCC)B(C)C>>CCN1CC1(C)B(C)C  10.3
C=C(CNCC)B(C)C>>C=CB(C)C.C=NCC  21.0
C=C(CNCC)B(C)C>>C=C.C=C(CN)B(C)C  21.1
C=C(CNCC)B(C)C>>C.C=NCC(=C)B(C)C  17.3
CCON1CS[C@@](C)(F)[C@@H]1N>>C=C1SCN(OCC)C1N.F  14.6
CCON1CS[C@@](C)(F)[C@@H]1N>>CCOCN1S[C@@](C)(F)[C@@H]1N  -6.1
CCON1CS[C@@](C)(F)[C@@H]1N>>C=C(F)C(N)N(CS)OCC  21.1